Calculated reactions, lowest barriers found (gas phase, electronic energies; relative to the pair in contact; products in contact; closed-shell steps only; machine-learned potential, ±0.7 kcal/mol)

# CC#[O+].CC(C)(C)C=O

| product | barrier (kcal/mol) | reaction energy (kcal/mol) |
|---|---|---|
| C[C+](C)C(C)C.O=C=O | 56 | -22 |

# O=COc1ccccc1.[Cl-]

| product | barrier (kcal/mol) | reaction energy (kcal/mol) |
|---|---|---|
| Oc1ccccc1.[C-]#[O+].[Cl-] | 26 | -9 |
| Clc1ccccc1.O=C[O-] | 42 | 8 |
| C1=C=CC=CC=1.O=CO.[Cl-] | 70 | 52 |